Easiest reactions found, calculated (electronic energies, gas phase; products apart, ions in contact; machine-learned potential)

product, barrier, reaction energy (kJ/mol)

CC[Si](S)(CO)N=O
CC[Si]1(CO)SN1O	123 ± 9	+16 ± 9
C=O.CC/[Si](S)=N/O	136 ± 9	+98 ± 9
C=O.CC/[Si](S)=N\O	146 ± 9	+112 ± 9
CC[Si]1(S)ON1CO	156 ± 9	-128 ± 9
CC.O=N[Si](=S)CO	237 ± 9	+123 ± 9

S=C1C[C@H]2N[Si@@H]12
N=CCC1=[SiH]S1	23 ± 2	-11 ± 2

N[C@]1(F)[C@@H](Cl)CO[C@H]1S
N[C@@](F)(C=S)[C@@H](Cl)CO	171 ± 3	+46 ± 3
F[C@@]12[NH2+][C@@H]1CO[C@H]2S.[Cl-]	224 ± 3	+219 ± 3
Cl.N[C@]1(F)C=CO[C@H]1S	283 ± 3	+60 ± 3
N[C@@](F)(C=O)[C@@H](Cl)CS	318 ± 3	+9 ± 3